Easiest reactions found, calculated (electronic energies, gas phase)

# OCC1CN1Br

| product | reaction energy (eV) | barrier (eV) | kind |
|---|---|---|---|
| C=NC(Br)CO | -1.36 ± 0.02 | 1.82 ± 0.02 |  |
| O/C=C/CNBr | -0.51 ± 0.02 | 2.38 ± 0.02 |  |
| C/C(CO)=N/Br | -0.92 ± 0.02 | 2.48 ± 0.09 |  |
| BrNCC1CO1 | 0.12 ± 0.02 | 2.73 ± 0.09 |  |
| OCC/N=C\Br | -1.44 ± 0.02 | 3.08 ± 0.02 |  |